Reactions found by calculation (electronic energies, gas phase; products apart)

CO[C@H:3]1[SiH2]N[C@H:2]1[BH2:1]>>CO[CH:3]1[SiH2][NH+]=[CH:2][BH2-:1]1
broken C2–C3; formed B1–C3
barrier 16.5 ± 0.5 kcal/mol, reaction energy -18.3 ± 0.5 kcal/mol

* * *

C=C=C(F)[C:1]1(C)[CH2:2][O:3]1>>C=C=C(F)[CH:1](C)[CH:2]=[O:3]
broken C1–O3, C2–H4; formed C1–H4
barrier 49.0 ± 2.1 kcal/mol, reaction energy -20.3 ± 0.6 kcal/mol

C=C=C(F)[C:1]1([CH3:2])C[O:3]1>>C=C=C(F)[C:1](C[OH:3])=[CH2:2]
broken C1–O3, C2–H4; formed O3–H4
barrier 58.3 ± 0.6 kcal/mol, reaction energy -11.1 ± 0.6 kcal/mol

C[C:2]1(C(F)=C=[CH2:1])C[O:3]1>>C/[C:2](C[OH:3])=C(/F)C#[CH:1]
broken C1–H4, C2–O3; formed O3–H4
barrier 65.6 ± 0.7 kcal/mol, reaction energy -13.1 ± 0.6 kcal/mol

FC(C1([CH3:3])CO1)=[C:2]=[CH2:1]>>FC1=[C:2]([CH3:1])[CH2:3]C12CO2
broken C3–H4; formed C1–H4, C2–C3
barrier 93.8 ± 0.6 kcal/mol, reaction energy -10.0 ± 0.6 kcal/mol

* * *

N[C@H]1OC[C@H:1](O)[C@@:2]1(NS)[F:3]>>NC1OC[C:1](O)=[C:2]1NS.[FH:3]
broken C1–H4, C2–F3; formed F3–H4
barrier 44.0 ± 0.7 kcal/mol, reaction energy 15.7 ± 0.7 kcal/mol

N[C@H]1OC[C@H](O)[C@:1]1([F:2])[NH:3]S>>N[C@H]1OC[C@H](O)/[C:1]1=[N:3]/S.[FH:2]
broken C1–F2, N3–H4; formed F2–H4
barrier 45.7 ± 0.7 kcal/mol, reaction energy 14.3 ± 0.7 kcal/mol

N[C@H]1OC[C@H:1]([OH:2])[C@@:3]1(N[SH:5])[F:4]>>N[C@H]1OC[C@@H:1]([F:4])/[C:3]1=[NH+]\[S-:5].[OH2:2]
broken C1–O2, C3–F4, S5–H6; formed C1–F4, O2–H6
barrier 61.7 ± 0.7 kcal/mol, reaction energy 21.8 ± 0.7 kcal/mol

O[C@H]1C[O:3][C@H:2]([NH2:1])[C@@]1(F)NS>>O[C@@H](C[OH:3])[C@](F)(NS)[CH:2]=[NH:1]
broken N1–H4, C2–O3; formed O3–H4
barrier 61.8 ± 0.7 kcal/mol, reaction energy 14.1 ± 0.8 kcal/mol

N[C@H]1O[CH2:1][C@H:2]([OH:3])[C@]1(F)NS>>N[C@H]1O[CH:1]=[CH:2][C@]1(F)NS.[OH2:3]
broken C1–H4, C2–O3; formed O3–H4
barrier 79.3 ± 0.7 kcal/mol, reaction energy 12.3 ± 0.7 kcal/mol

N[C@H]1OC[C@H:1]([OH:2])[C@:3]1(F)NS>>N[C@@H](OC[CH:1]=[O:2])[C@@H:3](F)NS
broken C1–C3, O2–H4; formed C3–H4
barrier 97.0 ± 0.7 kcal/mol, reaction energy 14.3 ± 0.7 kcal/mol

* * *

CC1COC(=[O:1])[N:2]1[CH2:3][OH:4]>>CC1COC([OH:1])=[N:2]1.[CH2:3]=[O:4]
broken N2–C3, O4–H5; formed O1–H5
barrier 34.7 ± 0.6 kcal/mol, reaction energy 37.3 ± 0.6 kcal/mol

CC1COC(=O)[N:1]1[CH2:2][OH:3]>>CC1COC(=O)[NH:1]1.[CH2:2]=[O:3]
broken N1–C2, O3–H4; formed N1–H4
barrier 58.8 ± 0.6 kcal/mol, reaction energy 21.8 ± 0.6 kcal/mol

CC1COC(=[O:1])[N:2]1[CH2:3]O>>CC1COC([O:1][CH2:3]O)=[N:2]1
broken N2–C3; formed O1–C3
barrier 70.4 ± 0.6 kcal/mol, reaction energy 23.3 ± 0.6 kcal/mol

OC[N:4]1C(=[O:3])OC[CH:2]1[CH3:1]>>OC/[N:4]=C(/OC[CH:2]=[CH2:1])[OH:3]
broken C1–H5, C2–N4; formed O3–H5
barrier 87.7 ± 0.6 kcal/mol, reaction energy 35.1 ± 0.6 kcal/mol

CC1N(CO)[C:3](=O)[O:2][CH2:1]1>>CC(N(CO)[CH:3]=O)[CH:1]=[O:2]
broken C1–H4, O2–C3; formed C3–H4
barrier 94.1 ± 0.6 kcal/mol, reaction energy 20.0 ± 0.6 kcal/mol